Calculated start, saddle point and product (gas phase, electronic energies; machine-learned potential, ±0.7 kcal/mol)

CC(=O)CF.O=P([O-])(O)O → CC(O)(CF)OP(=O)([O-])O (addition)

Reactant (Å):
C -0.49 0.28 1.24
C 0.36 -0.90 1.59
O -1.67 0.19 0.98
C 0.18 1.64 1.36
F 0.20 1.96 2.74
H 1.09 -1.03 0.79
H 0.90 -0.72 2.52
H -0.25 -1.79 1.67
H 1.20 1.63 1.00
H -0.42 2.39 0.85
O 0.44 0.02 -3.56
P 0.09 -0.18 -2.14
O 0.65 0.63 -1.02
O -1.52 -0.15 -2.01
O 0.45 -1.74 -1.76
H -1.76 -0.03 -1.09
H 0.47 -2.22 -2.59

Transition state (Å), 5 kcal/mol above it:
C -0.17 0.37 0.80
C 0.63 -0.74 1.46
O -1.44 0.28 0.87
C 0.41 1.76 1.05
F 0.32 2.06 2.41
H 1.69 -0.65 1.26
H 0.45 -0.69 2.54
H 0.27 -1.70 1.08
H 1.46 1.82 0.77
H -0.18 2.49 0.51
O -0.04 -0.09 -3.28
P -0.37 -0.45 -1.89
O 0.41 0.29 -0.78
O -1.88 -0.33 -1.52
O -0.02 -2.02 -1.67
H -1.92 -0.09 -0.53
H 0.30 -2.34 -2.51

Product (Å), at -7 kcal/mol:
C -0.15 0.48 0.55
C 0.21 -0.82 1.24
O -1.51 0.76 0.70
C 0.62 1.66 1.11
F 0.46 1.77 2.49
H 1.27 -1.05 1.10
H -0.01 -0.74 2.31
H -0.37 -1.63 0.81
H 1.68 1.52 0.92
H 0.25 2.57 0.65
O -0.20 -0.01 -3.22
P -0.45 -0.55 -1.88
O 0.24 0.48 -0.81
O -1.79 -0.89 -1.33
O 0.48 -1.88 -1.70
H -1.94 0.15 0.05
H 1.12 -1.85 -2.42

Changing bonds at start, saddle and product (Å; atoms numbered as listed): O14–H16 0.96, 1.02, 1.74; C1–O13 2.56, 1.69, 1.42; O3–H16 2.09, 1.52, 0.98


CSCC=O → C=CO.C=S

Reactant (Å):
C -0.05 1.18 0.38
S 0.97 -0.17 1.03
C 0.91 -1.28 -0.39
C -1.45 0.66 0.29
O -1.97 0.33 -0.76
H 0.02 1.98 1.11
H 0.32 1.51 -0.59
H -0.12 -1.50 -0.67
H 1.43 -0.83 -1.23
H 1.41 -2.19 -0.09
H -1.97 0.52 1.25

Transition state (Å), 48 kcal/mol above it:
C -0.10 1.41 0.37
S 1.14 -0.28 0.94
C 0.95 -1.32 -0.34
C -1.23 0.60 0.34
O -1.41 -0.22 -0.66
H 0.03 2.08 1.21
H 0.39 1.67 -0.55
H -0.49 -0.74 -0.79
H 1.52 -1.18 -1.25
H 0.57 -2.32 -0.13
H -1.87 0.49 1.20

Product (Å), at 33 kcal/mol:
C -0.41 1.81 0.34
S 1.87 -0.80 0.98
C 1.15 -1.94 0.11
C -1.20 0.76 0.11
O -1.11 -0.10 -0.94
H -0.58 2.42 1.21
H 0.40 2.07 -0.33
H -0.38 0.19 -1.50
H 1.35 -2.08 -0.95
H 0.42 -2.62 0.54
H -2.01 0.48 0.77

Bond lengths, start to saddle to product (Å; atoms in order): C1–S2 1.81, 2.17, 3.52; C3–H8 1.09, 1.62, 3.07; O5–H8 2.61, 1.07, 0.96


CCCCN(CC)C(=O)C=S → CCCCN(CC)C(O)=C=S ([1,3] hydrogen shift)

Reactant (Å):
C -1.79 -1.77 2.81
C -0.76 -0.76 2.34
C -0.64 -0.72 0.82
C 0.40 0.29 0.36
N 0.52 0.38 -1.08
C -0.47 1.17 -1.80
C -0.04 2.61 -1.97
C 1.55 -0.11 -1.80
O 1.69 0.07 -3.01
C 2.62 -0.95 -1.16
S 2.39 -2.37 -0.43
H -2.78 -1.53 2.41
H -1.86 -1.80 3.89
H -1.53 -2.78 2.47
H -1.02 0.23 2.71
H 0.22 -1.01 2.77
H -0.36 -1.70 0.44
H -1.61 -0.47 0.39
H 0.14 1.28 0.73
H 1.37 0.04 0.79
H -0.64 0.70 -2.77
H -1.40 1.10 -1.23
H 0.87 2.66 -2.57
H 0.15 3.08 -1.01
H -0.82 3.18 -2.48
H 3.62 -0.59 -1.38

Transition state (Å), 57 kcal/mol above it:
C -1.90 -1.96 2.65
C -0.89 -0.88 2.29
C -0.68 -0.76 0.79
C 0.34 0.32 0.47
N 0.57 0.45 -0.97
C -0.33 1.31 -1.74
C 0.19 2.73 -1.83
C 1.57 -0.15 -1.58
O 1.77 -0.02 -2.85
C 2.70 -1.06 -1.16
S 2.80 -1.89 0.23
H -2.87 -1.74 2.20
H -2.03 -2.04 3.72
H -1.57 -2.93 2.28
H -1.22 0.08 2.69
H 0.07 -1.10 2.77
H -0.30 -1.71 0.40
H -1.63 -0.55 0.30
H -0.00 1.30 0.82
H 1.29 0.09 0.95
H -0.45 0.87 -2.73
H -1.30 1.27 -1.23
H 1.15 2.74 -2.35
H 0.33 3.15 -0.84
H -0.51 3.35 -2.38
H 2.72 -0.67 -2.67

Product (Å), at 33 kcal/mol:
C -1.64 -2.19 2.71
C -0.98 -0.91 2.23
C -0.85 -0.86 0.72
C -0.22 0.44 0.25
N -0.03 0.48 -1.20
C 0.01 1.82 -1.78
C 1.19 2.67 -1.32
C 0.91 -0.40 -1.70
O 0.74 -0.68 -3.04
C 1.91 -0.91 -0.98
S 2.86 -1.63 0.03
H -2.64 -2.29 2.30
H -1.72 -2.22 3.80
H -1.07 -3.06 2.40
H -1.55 -0.05 2.58
H 0.02 -0.82 2.68
H -0.23 -1.70 0.38
H -1.83 -0.97 0.25
H -0.89 1.27 0.49
H 0.72 0.62 0.79
H 0.04 1.70 -2.87
H -0.93 2.31 -1.54
H 2.13 2.16 -1.52
H 1.14 2.87 -0.25
H 1.19 3.63 -1.83
H 1.54 -1.09 -3.37

Bond lengths, start to saddle to product (Å; atoms in order): C10–H26 1.09, 1.56, 2.42; O9–H26 2.61, 1.16, 0.96